[1,4] hydrogen shift, calculated reaction energy and barrier (electronic energies, gas phase; closed-shell steps only; machine-learned potential)

reaction energy, barrier in kcal/mol
C=C[C@@H](O/C=C\Cl)[C@H]1CO1 → C=C[C-](/[O+]=C\CCl)C1CO1: 38.1 ± 0.7, 66.8 ± 0.8
C=C(C)N[Si@@H](OC)[C@@H](Br)OC → COC(Br)/[Si](=[NH+]/[C-](C)C)OC: 30.0 ± 0.8, 50.6 ± 0.8
C#C/C=C/OC(C=C)CC(=O)O → C#CC/C=[O+]\[C-](C=C)CC(=O)O: 44.2 ± 0.5, 57.3 ± 0.5
C=C1C(=O)CCN1CC → CC[N+]1=CCC([O-])=C1C: 15.8 ± 0.7, 82.3 ± 0.6
C=C[C@@H](O/C=C/[C@@H]1CO1)[C@@H]1CO1 → C=C[C-](/[O+]=C\C[C@@H]1CO1)[C@@H]1CO1: 39.6 ± 0.5, 55.6 ± 0.5
C=CNN → C/C=[NH+]/[NH-]: 14.5 ± 0.3, 74.6 ± 0.3
C=CC([SiH3])O/C=C/O → C=C[C-]([SiH3])/[O+]=C\CO: 35.0 ± 2.1, 51.1 ± 0.6
C=CCO/C=C/CC(=O)O → C=C[CH-]/[O+]=C\CCC(=O)O: 37.5 ± 0.4, 57.4 ± 0.4
C=NNB(O)C(=C=S)N(C)N → C=NNB([O-])/C(C=S)=[N+](\C)N: 22.2 ± 0.8, 43.0 ± 2.2
CCSC(=O)C(=O)CNN → CCS/C(O)=C([O-])/C=[NH+]\N: 30.3 ± 0.7, 56.3 ± 0.7